Computed reactions and their energies (gas phase, electronic energies; closed-shell steps only; ±3 kJ/mol)

reaction, reaction energy (kJ/mol)
[SiH3]OCc1ccccc1 >> C1=CC2[SiH2]OCC2=CC1  48
[SiH3]OCc1ccccc1 >> C1=CC2C=C(C1)CO[SiH2]2  194
[SiH3]OCc1ccccc1 >> C=C1C=CC=CC1O[SiH3]  124